Computed reactions, easiest found (electronic energies, gas phase; relative to separate molecules; products apart, ions in contact; closed-shell steps only; machine-learned potential)

From CS[C@@H](C)O[C@@H]1ON1C

| product | reaction energy (kcal/mol) | barrier (kcal/mol) | kind |
|---|---|---|---|
| CNC(=O)OC(C)SC | -76.3 ± 0.6 | 42.0 ± 2.1 |  |
| C=N[C@@H](O)O[C@H](C)SC | -41.6 ± 0.6 | 50.1 ± 0.6 |  |
| C=COC1ON1C.CS | 25.6 ± 0.6 | 69.7 ± 0.6 | loss of methanethiol |

From CC#CC(=C\CC)/C=C/NO

| product | reaction energy (kcal/mol) | barrier (kcal/mol) | kind |
|---|---|---|---|
| C/C=C\C1=CC(NO)C(C)=C1 | -23.6 ± 0.8 | 66.3 ± 2.1 |  |
| C/C=C1/C(=C/NO)/C1=C/CC | 25.0 ± 0.8 | 87.4 ± 2.1 |  |

From BrCC1C=CC1.C=C1NCN1C

| product | reaction energy (kcal/mol) | barrier (kcal/mol) | kind |
|---|---|---|---|
| CN1CN=C1C[C@@H]1CC[C@H]1CBr | -37.1 ± 0.8 | 25.9 ± 0.8 | addition |
| CN1CN=C1C[C@H]1C[C@@H](CBr)C1 | -37.0 ± 0.8 | 30.7 ± 0.9 | addition |
| CN1CN[C@@]1(C)[C@H]1C=C[C@@H]1CBr | -22.6 ± 0.8 | 43.5 ± 0.8 | addition |
| C=C1N(C)CN1[C@@H]1CC[C@H]1CBr | -27.4 ± 0.8 | 48.4 ± 0.9 | addition |

From C[N+](C)([O-])CCC=O

| product | reaction energy (kcal/mol) | barrier (kcal/mol) | kind |
|---|---|---|---|
| C[N+](C)(O)C/C=C\[O-] | 10.5 ± 0.6 | 13.7 ± 0.6 | [1,4] hydrogen shift |
| C=[N+](C)CCC=O.[OH-] | 20.6 ± 0.6 | 44.4 ± 0.6 | loss of hydroxide |
| CN(C)OCCC=O | -9.5 ± 0.6 | 60.4 ± 0.6 | [1,2] shift of a group |
| CON(C)CCC=O | -9.4 ± 0.6 | 63.0 ± 0.6 | [1,2] shift of a group |

From N#CC1SCS1.N=C1CCNS1

| product | reaction energy (kcal/mol) | barrier (kcal/mol) | kind |
|---|---|---|---|
| N=C(NC1=CCNS1)C1SCS1 | -9.0 ± 0.8 | 32.8 ± 0.8 | addition |
| N=C1CCN(C(=N)C2SCS2)S1 | -9.7 ± 0.8 | 49.3 ± 0.8 | addition |

From CN[C@]1(C)C[C@H](Cl)C1

| product | reaction energy (kcal/mol) | barrier (kcal/mol) | kind |
|---|---|---|---|
| C=CCC(C)(Cl)NC | -8.0 ± 0.6 | 44.8 ± 0.6 |  |
| C.CN=C1CC(Cl)C1 | 14.8 ± 0.6 | 87.1 ± 2.1 | loss of methane |